Lowest calculated barriers found (gas phase, no zero-point energy; relative to the pair in contact; products in contact)

C1=C(c2cccs2)C1.[CH2-]C#N

| product | barrier (kcal/mol) | reaction energy (kcal/mol) | kind |
|---|---|---|---|
| N#CCC1C=CS[C-]1C1=CC1 | 12.5 ± 0.8 | +0.2 ± 0.8 | addition |
| N#CCC/C=[C-]/c1cccs1 | 26.4 ± 0.8 | -38.7 ± 0.8 |  |
| [CH-]=C(CCC#N)c1cccs1 | 29.0 ± 0.8 | -29.3 ± 0.8 |  |
| C=C([CH-]CC#N)c1cccs1 | 31.8 ± 0.8 | -47.6 ± 0.8 |  |
| C=C[C-](CC#N)c1cccs1 | 32.0 ± 0.8 | -58.0 ± 0.8 |  |

O=CC1=CC1.[F-]

| product | barrier (kcal/mol) | reaction energy (kcal/mol) | kind |
|---|---|---|---|
| [O-]C(F)C1=CC1 | 3.0 ± 0.4 | -4.8 ± 0.4 | addition |
| C=CC#C[O-].F | 22.9 ± 0.5 | -44.9 ± 0.5 |  |

C1=CC1.C=[NH2+]

| product | barrier (kcal/mol) | reaction energy (kcal/mol) | kind |
|---|---|---|---|
| C[NH2+]C1C=C1 | 7.7 ± 0.3 | -31.8 ± 0.4 | addition |
| [NH2+]=CC1CC1 | 10.4 ± 0.4 | -64.0 ± 0.4 | addition |